Calculated reactions (gas phase, electronic energies; machine-learned potential, ±0.03 eV)

Reactions of CC[C@@]1([C@@H](Cl)Br)CC1=O

| product | barrier (eV) | kind |
|---|---|---|
| C=C(CC)C(Cl)Br.[C-]#[O+] | 1.36 | retro-[2+1] cycloaddition |
| CC/C(=C\Br)CC(=O)Cl | 1.60 |  |
| C=C(O)/C(=C\C)C(Cl)Br | 1.97 |  |